Isomers, calculated energies in kcal/mol (gas phase, no zero-point energy; best shapes found; ±0.6 kcal/mol)

CC/C=C\CCC#N < [C-]#[N+]CC(C=C)CC < C=CC(=C=NC)CC < C=CC1(CC)CC1=N < C=CC(CC)C1=NC1 < C=CC(C#[N+][CH2-])CC
0.0, 23.2, 28.0, 37.9, 41.1, 53.6

CC(C)OC(=O)CN < CC(C)O/C(O)=C\N < CC(C)OC1(O)CN1
0.0, 27.6, 38.2

C/N=C/C(N)=C/SC#N < C/N=C1/[C@@H](N)[C@H]1SC#N < CN(N=C=S)C1=CC1N
0.0, 32.6, 69.0

CSC1OC=CO1 < CS[C@@H]1O[C@H]1C=O < C/[S+]=C/O/C=C\[O-] < CSC1O[C]CO1
0.0, 5.8, 31.9, 35.4

CNC(=O)C(F)CCO < C/N=C(/O)C(F)CCO < C[NH2+]/C([O-])=C(\F)CCO
0.0, 18.5, 42.4

CC/C(C(=O)O)=C(/C)Cl < CC[C@@]1(C(=O)O)C[C@@H]1Cl < CCC1=CCOC1(O)Cl < CCC1=C(O)OCC1Cl < CCC(=C=O)C(Cl)CO
0.0, 10.3, 14.4, 16.3, 27.2